Isomers, calculated energies in kJ/mol (electronic energies, gas phase; best shapes found; ±3 kJ/mol)

C=C(O)C/C=C(/C)NC  0
C=C(O)CCC1(C)CN1  30
C=C(O)CC/C(C)=[NH+]\[CH2-]  124